Loss of dimethylamine, calculated (gas phase, no zero-point energy; products apart; closed-shell steps only; ±2 kJ/mol)

(reaction energy, barrier; kJ/mol)
- C[C@@H](N)[SiH2][C@H](C)N(C)C → C=C[SiH2]C(C)N.CNC: +71, 274
- CNCC(N)=S → CNC.N=C=S: +84, 400
- CC(CN)N(C)C → C/C=C/N.CNC: +64, 288
- CC(CN)N(C)C → C=CCN.CNC: +90, 281